Calculated reactions, lowest barriers found (electronic energies, gas phase; products apart)

product, barrier, reaction energy (kJ/mol)

CC(=N)CC1=CCCC=N1
CC(=N)CC1=NC=CCC1	182 ± 3	-12 ± 3  ([1,5] hydrogen shift)
CC(=N)CC1=NCCC=C1	183 ± 3	-7 ± 3  ([1,5] hydrogen shift)
C=C/N=C(\C=C)CC(C)=N	204 ± 3	79 ± 3  (ring opening)
CC(=N)CC1=NC[C@@H]2C[C@H]12	271 ± 3	27 ± 3
C[C@@]12C[C@@]13N=CCC[C@H]3N2	324 ± 9	99 ± 3
C[C@@]12CC3=N[C@@H]1CC[C@H]3N2	345 ± 9	303 ± 9
CC(=N)C[C@@]12C=CC[C@@H]1N2	361 ± 3	61 ± 3

C=C(O)C(=O)C(C)=O
CC(=O)C1(O)CC1=O	158 ± 1	114 ± 2
CC1(O)CC(=O)C1=O	215 ± 2	49 ± 1
C=C=O.CC(O)=C=O	248 ± 1	186 ± 1  (loss of ketene)
CC(=O)C(=O)C(C)=O	284 ± 1	-10 ± 1  ([1,3] hydrogen shift)
C=C(O)C(=O)C(=C)O	319 ± 1	41 ± 1  ([1,3] hydrogen shift)

CC=C(O)O
CC=C=O.O	198 ± 1	50 ± 1  (loss of water)